Isomers by computed energy, kcal/mol (gas phase, no zero-point energy; best shapes found; machine-learned potential)

CC(C)(/C=N/C#N)OCl < COC(C)(Cl)C1=NC1=N < CC(C)(OCl)C1=NC1=N
0, 4 ± 1, 33 ± 1

O=CCC1CCC(=O)C1 < C=CC1CCOC(=O)C1 < O=CCC1=CCC(O)C1 < C[C@@H]1OC=C[C@@H]1CC=O < O=CCC1=CCOCC1 < C=C[C@@H]1C=CO[C@@H](O)C1 < C=CC(CC=O)CC=O
0, 4 ± 1, 14 ± 1, 19 ± 1, 21 ± 1, 22 ± 1, 24 ± 1

NC(=S)N([O-])C(=[NH2+])P < NC(=S)N1OC1(N)P < N=C(S)N1OC1(N)P
0, 16 ± 1, 30 ± 1

CC#C/C(N)=[NH+]/[S-] < CC=C=C(N)N=S < C=CC1=C(N)N1S < CC=C=C([NH-])N=[SH+]
0, 23 ± 2, 46 ± 2, 51 ± 2

FC1CCCC(F)(F)O1 < O=C(F)CCCC(F)F < O=CCCCC(F)(F)F < O/C=C\CCC(F)(F)F < C=COCCC(F)(F)F
0, 1 ± 1, 7 ± 1, 15 ± 1, 24 ± 1

CC1=C(CN)C(C)C(=S)O1 < CC(=O)/C(=C/N)C(C)C=S < CC1=C2[C@@H](C)[C@@H](O1)S[C@@H]2N < CC1=C2[C@@H](N)S[C@H](O1)[C@H]2C
0, 4 ± 1, 43 ± 1, 45 ± 1

C/C=C/C(=N\C)P(C)C < C=N/C=C\C(C)P(C)C ≈ C=C(/C=C/NC)P(C)C ≈ C=N/C=C/C(C)P(C)C < C/N=C\C=C(\C)P(C)C < CN1C=CC1(C)P(C)C < CN[C]/C=C(/C)P(C)C
0, 1 ± 1, 1 ± 1, 1 ± 1, 2 ± 1, 18 ± 1, 33 ± 1

C/C(CN)=N/C(P)=C(/C)P < C[C@H](P)[C@](C)(CN)N=C=P < C[C@@]1(CN)N=C(P)[C@@]1(C)P
0, 1 ± 1, 6 ± 1

O=CCC(CC=O)c1cccs1 < O=CCC(CC=O)=C1C=CCS1 < O=CC[C@@H]1[C@@H](C=O)[C@@]12C=CCS2 < C=COC1C=CS/C1=C/CC=O < C=C=CC(=S)C(CC=O)CC=O < O=CC[C@@H](/C=C\[O-])[C@@H]1C=CC=[S+]1
0, 13 ± 1, 24 ± 1, 36 ± 1, 47 ± 1, 61 ± 2

C/C=C(\C)C=S < C/C=C1\SC1C < C[C@@H]1C(=S)[C@H]1C
0, 10 ± 1, 21 ± 1